Substitution at carbon: 6 computed examples (gas phase, electronic energies; relative to separate molecules; closed-shell steps only; ±0.8 kcal/mol)

(barrier; kcal/mol)
C/N=C(\Cl)ON.CCCSCF → CCC[S+](CF)/C(=N\C)ON.[Cl-]: 30.8
C=P(C)(C)C.COS(C)(=O)=O → CC[P+](C)(C)C.CS(=O)(=O)[O-]: 43.3
CNC.COS(C)(=O)=O → CS(=O)(=O)[O-].C[NH+](C)C: 48.8
COS(C)(=O)=O.NN → CS(=O)(=O)[O-].C[NH2+]N: 50.2
C=[N+]=[N-].C[Si](C)(C)COS(C)(=O)=O → C=[N+]=NC[Si](C)(C)C.CS(=O)(=O)[O-]: 57.2
C=[N+](C)[O-].CS(=O)(=O)OCCl → C=[N+](C)OC.O=S([O-])OCCl: 66.7